Isomers, calculated energies in eV (gas phase, no zero-point energy; best shapes found; machine-learned potential)

CC1=[PH]2OC12C=S  0.00
C=C1PO/C1=C\S  0.10 ± 0.02
C=C1P=[O+][C-]1CS  1.44 ± 0.09
SC1CC2=[PH]3OC213  1.65 ± 0.02